Calculated reaction energies (electronic energies, gas phase; products apart; machine-learned potential, ±3 kJ/mol)

PCCOC1(Cl)N=NCC1=S
→ Cl.PCCOC1=NN=CC1=S: energy change +19 kJ/mol  (loss of hydrogen chloride)
→ C=C1SC1(Cl)OCCP.N#N: energy change -114 kJ/mol  (loss of nitrogen)
→ O=CCP.S=C1CNN=C1Cl: energy change -8 kJ/mol
→ OCCP.S=C1C=NN=C1Cl: energy change +63 kJ/mol
→ PCCOC1(Cl)N=NC=C1S: energy change -5 kJ/mol  ([1,3] hydrogen shift)